Lowest calculated barriers found (gas phase, no zero-point energy; reactants and products apart; from a machine-learned potential)

O=CCF.c1ccncc1

| product | reaction energy (kcal/mol) | barrier (kcal/mol) |
|---|---|---|
| FC[C@H]1O[C@@H]2C=C[C@H]1N=C2 | 13.5 ± 0.7 | 39.1 ± 0.7 |
| FCC1OC2C=CN1C=C2 | 30.8 ± 0.8 | 48.0 ± 0.7 |
| O=C(CF)C1C=CCN=C1 | 5.6 ± 0.7 | 52.9 ± 0.8 |
| O=C(CF)C1C=CCC=N1 | 4.2 ± 0.7 | 53.2 ± 0.8 |
| F/C=C\OC1C=CC=NC1 | 27.6 ± 0.7 | 57.8 ± 0.7 |
| O=C[C@H](F)[C@H]1C=CCN=C1 | 9.0 ± 0.7 | 67.5 ± 0.8 |
| O=C(CF)C1C=CNC=C1 | 0.7 ± 0.7 | 68.3 ± 0.8 |
| O=C[C@H](F)[C@H]1C=CCC=N1 | 6.0 ± 0.7 | 68.7 ± 0.8 |
| O=C[C@H](F)[C@@H]1C=CCC=N1 | 6.6 ± 0.7 | 68.8 ± 0.8 |

CO.COCCC(=O)OC(C)=O

| product | reaction energy (kcal/mol) | barrier (kcal/mol) |
|---|---|---|
| COC(C)=O.COCCC(=O)O | -15.9 ± 0.5 | 27.5 ± 0.5 |
| COCCC(O)(OC)OC(C)=O | -11.8 ± 0.5 | 39.1 ± 0.5 |
| CCOC.COC(=O)OC(C)=O | -5.4 ± 0.5 | 81.3 ± 0.5 |

FC[SiH3].O

| product | reaction energy (kcal/mol) | barrier (kcal/mol) |
|---|---|---|
| O[SiH2]CF.[H][H] | -17.8 ± 0.3 | 40.0 ± 0.3 |
| CF.O[SiH3] | -25.1 ± 0.3 | 45.3 ± 0.3 |

C1[C@H]2P[C@@H]12.C=CC1SN1C

| product | reaction energy (kcal/mol) | barrier (kcal/mol) |
|---|---|---|
| C=C[C@H]1S[PH]2([C@H]3C[C@H]32)N1C | -29.8 ± 0.7 | 24.3 ± 0.7 |

CNC.NCF

| product | reaction energy (kcal/mol) | barrier (kcal/mol) |
|---|---|---|
| CN(C)CN.F | -2.9 ± 0.4 | 37.1 ± 0.4 |
| CN.CNCF | 0.7 ± 0.4 | 90.7 ± 0.5 |
| CN(C)C(N)F.[H][H] | 8.8 ± 0.4 | 99.4 ± 0.5 |

O[C@H]1CO[C]C2=C1[C@H]2C[SiH3]

| product | reaction energy (kcal/mol) | barrier (kcal/mol) |
|---|---|---|
| [SiH3]C[C@H]1C2=COC[C@@H]3O[C@@]213 | -34.8 ± 0.7 | 31.8 ± 0.7 |